Computed barriers for different R in [R]CNC(=O)CCC(C)=O (electronic energies, gas phase; products apart; closed-shell steps only; lowest routes found; from a machine-learned potential, ±0.8 kcal/mol)

R = fluoro: CC(=O)CCC(=O)NCF → CCC(C)=O.O=C=NCF

| R | barrier (kcal/mol) | reaction energy (kcal/mol) |
|---|---|---|
| cyclopropyl | 87.2 | 19.4 |
| oxiranyl | 87.8 | 19.5 |
| fluoro | 88.5 | 22.4 |
| propynyl | 88.8 | 20.5 |
| formyl | 89.3 | 19.8 |
| fluoromethyl | 89.6 | 21.0 |
| acetoxy | 90.0 | 21.7 |